Calculated start, saddle point and product (gas phase, no zero-point energy; machine-learned potential, ±0.8 kcal/mol)

C[C@](N)([C@@H]1CN1)[Si@H]1NO1 → C[C@]1([C@@H]2CN2)N[Si@@H]([O-])[NH2+]1

Start (Å)
C 0.14 -1.79 0.75
C -0.00 -0.30 0.45
N -0.88 0.42 1.40
C -0.54 -0.12 -0.95
C -1.26 1.09 -1.38
N -2.01 -0.14 -1.07
Si 1.55 0.71 0.64
N 2.71 0.73 -0.64
O 1.81 2.01 -0.31
H -0.84 -2.26 0.70
H 0.55 -1.96 1.75
H 0.80 -2.28 0.03
H -1.85 0.24 1.13
H -0.75 0.06 2.34
H 0.03 -0.64 -1.71
H -1.41 1.90 -0.68
H -1.17 1.39 -2.42
H -2.28 -0.61 -1.92
H 1.97 0.81 2.05
H 3.63 1.05 -0.34

Saddle point (Å), 32.9 kcal/mol above the start
C 0.24 -1.66 0.69
C -0.01 -0.17 0.43
N -0.94 0.43 1.37
C -0.55 -0.00 -0.98
C -1.34 1.18 -1.38
N -2.01 -0.12 -1.11
Si 1.61 0.80 0.55
N 2.77 -0.06 -0.45
O 1.37 2.33 -0.01
H -0.70 -2.20 0.59
H 0.63 -1.82 1.70
H 0.96 -2.07 -0.02
H -1.88 0.14 1.14
H -0.74 0.13 2.32
H 0.05 -0.47 -1.74
H -1.54 1.94 -0.64
H -1.27 1.51 -2.40
H -2.25 -0.57 -1.98
H 2.03 0.96 1.96
H 3.75 0.05 -0.20

Product (Å), -69.6 kcal/mol from the start
C 0.35 -1.96 0.56
C 0.33 -0.49 0.19
N -0.38 0.32 1.24
C -0.38 -0.29 -1.14
C -0.78 1.05 -1.62
N -1.78 0.12 -1.06
Si 1.10 1.57 1.20
N 1.63 0.16 0.30
O 0.76 2.92 0.57
H -0.65 -2.38 0.55
H 0.80 -2.09 1.55
H 0.97 -2.50 -0.15
H -1.30 0.62 0.88
H -0.52 -0.21 2.09
H -0.11 -1.03 -1.89
H -0.55 1.92 -1.01
H -0.79 1.21 -2.69
H -2.33 -0.31 -1.79
H 1.64 1.50 2.58
H 2.20 0.16 -0.53

Changing bonds at start, saddle and product (Å; atoms numbered as listed): C2–Si7 1.86, 1.90, 2.42; N8–O9 1.60, 2.80, 2.90; C2–N8 3.10, 2.92, 1.46; N3–Si7 2.56, 2.71, 1.94


C[Si](C)(C)CC=O.[CH2-]C#N → CC#N.C[Si](C)(C)/C=C\[O-] (hydrogen transfer between molecules)

Start (Å)
C -0.78 2.38 -0.50
C -0.60 1.12 0.25
O -0.37 2.59 -1.63
Si -0.38 -0.44 -0.76
C 1.33 -0.48 -1.50
C -1.65 -0.52 -2.14
C -0.63 -1.91 0.37
H -1.31 3.19 0.03
H -1.36 1.02 1.03
H 0.35 1.19 0.83
H 1.46 0.34 -2.20
H 1.51 -1.42 -2.03
H 2.06 -0.38 -0.70
H -1.53 -1.43 -2.74
H -1.54 0.34 -2.81
H -2.67 -0.52 -1.75
H -1.67 -1.98 0.69
H -0.02 -1.79 1.27
H -0.36 -2.84 -0.13
C 1.95 0.49 2.37
C 0.79 0.15 3.07
N -0.25 -0.12 3.56
H 2.62 -0.34 2.15
H 2.46 1.39 2.71

Saddle point (Å), 2.8 kcal/mol above the start
C -0.58 2.32 -0.44
C -0.65 1.04 0.23
O 0.06 2.57 -1.47
Si -0.35 -0.48 -0.79
C 1.39 -0.50 -1.47
C -1.54 -0.61 -2.25
C -0.59 -1.97 0.32
H -1.12 3.15 0.05
H -1.50 0.98 0.91
H 0.32 0.96 1.06
H 1.54 0.35 -2.13
H 1.59 -1.42 -2.03
H 2.11 -0.43 -0.65
H -1.33 -1.50 -2.85
H -1.44 0.27 -2.88
H -2.57 -0.67 -1.90
H -1.62 -2.03 0.68
H 0.06 -1.90 1.19
H -0.36 -2.90 -0.21
C 1.43 0.71 2.22
C 0.63 0.39 3.36
N -0.11 0.13 4.22
H 2.09 -0.10 1.94
H 1.96 1.65 2.34

Product (Å), -20.9 kcal/mol from the start
C -0.95 1.89 0.04
C -1.38 0.62 0.39
O -0.06 2.19 -0.81
Si -0.84 -0.83 -0.56
C 1.02 -1.12 -0.59
C -1.35 -0.76 -2.37
C -1.62 -2.39 0.17
H -1.41 2.73 0.60
H -2.16 0.56 1.15
H 1.09 1.22 1.57
H 1.50 -0.23 -1.01
H 1.28 -1.98 -1.20
H 1.42 -1.27 0.42
H -0.96 -1.60 -2.95
H -0.97 0.16 -2.81
H -2.44 -0.75 -2.47
H -2.71 -2.33 0.16
H -1.31 -2.53 1.21
H -1.32 -3.28 -0.39
C 2.01 1.76 1.35
C 2.81 1.96 2.55
N 3.45 2.12 3.50
H 2.57 1.17 0.63
H 1.74 2.70 0.88

Bond lengths, start to saddle to product (Å; atoms in order): C2–H10 1.12, 1.29, 2.81; H10–C20 2.33, 1.62, 1.09


CC(=O)c1ccc([N+](=O)[O-])cc1.[Cl-] → CC(=O)c1ccc(Cl)cc1.O=N[O-] (substitution at carbon)

Start (Å)
C 1.02 -1.57 -1.27
C 0.64 -2.90 -0.72
O 1.76 -1.45 -2.23
C 0.44 -0.34 -0.63
C -0.23 -0.40 0.60
C -0.75 0.77 1.15
C -0.60 1.96 0.47
N -1.16 3.19 1.04
O -1.82 3.10 2.07
O -0.93 4.25 0.46
C 0.06 2.04 -0.75
C 0.58 0.88 -1.30
H 1.19 -3.67 -1.24
H -0.43 -3.05 -0.85
H 0.79 -2.97 0.37
H -0.33 -1.33 1.16
H -1.26 0.74 2.10
H 0.16 3.00 -1.25
H 1.11 0.90 -2.24
Cl -0.34 -3.07 2.66

Saddle point (Å), 33.9 kcal/mol above the start
C 0.14 -1.13 -2.05
C -0.93 -2.20 -2.18
O 0.85 -0.88 -3.02
C 0.27 -0.45 -0.77
C -0.51 -0.78 0.35
C -0.36 -0.14 1.56
C 0.54 0.96 1.68
N -0.56 2.52 1.80
O -1.72 2.38 2.19
O -0.11 3.58 1.40
C 1.44 1.20 0.59
C 1.26 0.54 -0.60
H -0.90 -2.58 -3.20
H -1.92 -1.80 -1.97
H -0.75 -3.02 -1.49
H -1.24 -1.58 0.29
H -0.96 -0.42 2.42
H 2.20 1.94 0.71
H 1.91 0.76 -1.44
Cl 1.26 1.18 3.31

Product (Å), 13.3 kcal/mol from the start
C 0.43 -0.36 -1.84
C -1.01 -0.64 -2.13
O 1.28 -0.35 -2.72
C 0.83 -0.08 -0.42
C -0.11 -0.07 0.61
C 0.30 0.18 1.91
C 1.64 0.42 2.17
N -3.41 0.57 -0.17
O -3.17 -0.49 0.49
O -4.57 1.01 -0.13
C 2.59 0.42 1.15
C 2.17 0.16 -0.15
H -1.14 -0.80 -3.19
H -1.65 0.17 -1.77
H -1.34 -1.52 -1.57
H -1.17 -0.26 0.43
H -0.42 0.20 2.72
H 3.63 0.61 1.38
H 2.88 0.15 -0.96
Cl 2.16 0.74 3.80

Bond lengths, start to saddle to product (Å; atoms in order): C7–N8 1.47, 1.92, 5.57; C7–Cl20 5.49, 1.80, 1.74